Calculated barriers for different R in [R]CC(=O)CS ([1,3] hydrogen shift) (electronic energies, gas phase; closed-shell steps only; lowest routes found)

R = acetyl: CC(=O)CC(=O)CS → CC(=O)/C=C(/O)CS

R,barrier / eV,reaction energy / eV
acetyl,2.60 ± 0.02,0.21 ± 0.02
4-methoxyphenyl,2.87 ± 0.04,0.38 ± 0.04
chloro,2.89 ± 0.02,0.39 ± 0.02
nitrosooxy,2.95 ± 0.02,0.38 ± 0.02
H,3.04 ± 0.02,0.45 ± 0.02
benzyl,3.15 ± 0.04,0.53 ± 0.04